Calculated reaction energies (gas phase, electronic energies; reactants and products apart; closed-shell steps only)

product, reaction energy (kcal/mol)

# COCCC(=O)OO.c1cc[nH]c1
COCCC(=O)O.N=C/C=C\C=O	-37.3 ± 0.9
COCCC(=O)n1cccc1.OO	7.7 ± 0.9
CO[C@@H](CC(=O)OO)[C@H]1C=CCN1	2.3 ± 0.9  (addition)
# CC(C)C(C)C=O
C/C=C/O.C=CC	32.8 ± 0.3  (loss of propene)
C=O.CC=C(C)C	28.8 ± 0.3  (loss of formaldehyde)
C/C(=C/O)C(C)C	7.6 ± 0.3  ([1,3] hydrogen shift)
C/C(=C\O)C(C)C	7.6 ± 0.3  ([1,3] hydrogen shift)
CC(=O)CC(C)C	-6.8 ± 0.3
CC(=C=O)C(C)C.[H][H]	35.4 ± 0.3  (loss of hydrogen)
C=CC(C)C.C=O	31.9 ± 0.3  (loss of formaldehyde)
CC(C)[C@@H]1C[C@H]1O	18.0 ± 0.3
CCC(C)C.[C-]#[O+]	0.4 ± 0.3  (loss of carbon monoxide)
C.CC(C)C=C=O	19.7 ± 0.3  (loss of methane)
# COC(=O)C(C=O)CF
C=C(C=O)C(=O)OC.F	8.3 ± 0.6  (loss of hydrogen fluoride)
COC(=O)/C(=C\O)CF	-5.7 ± 0.6  ([1,3] hydrogen shift)
COC(=O)/C(=C/O)CF	-0.4 ± 0.6  ([1,3] hydrogen shift)
CO.O=C=C(C=O)CF	33.9 ± 0.6  (loss of methanol)
C=O.COC(=O)/C=C/F	27.0 ± 0.6  (loss of formaldehyde)
# CC(=O)OO.F
CC(O)(F)OO	-0.7 ± 0.4  (addition)
CC(=O)F.OO	10.0 ± 0.4
CC(=O)O.OF	23.4 ± 0.4